Easiest reactions found, calculated (gas phase, no zero-point energy; products apart; closed-shell steps only)

From CC(C)(S)C(N)CO
→ CC(C)=C(N)CO.S: reaction energy 19.8 ± 0.6 kcal/mol   activation energy 69.8 ± 0.6 kcal/mol
→ C=C(N)C(C)(C)S.O: reaction energy 7.6 ± 0.6 kcal/mol   activation energy 77.6 ± 0.6 kcal/mol
→ CC(C)=S.NCCO: reaction energy 21.0 ± 0.6 kcal/mol   activation energy 77.6 ± 0.6 kcal/mol
→ C[C@H](CS)[C@H](N)CO: reaction energy 3.2 ± 0.6 kcal/mol   activation energy 84.1 ± 0.6 kcal/mol
→ C.CC(=S)C(N)CO: reaction energy 17.9 ± 0.6 kcal/mol   activation energy 89.6 ± 2.1 kcal/mol
→ CC(C)(S)CC(N)O: reaction energy -3.2 ± 0.6 kcal/mol   activation energy 93.6 ± 0.6 kcal/mol
→ C=O.CC(C)(S)CN: reaction energy 21.5 ± 0.6 kcal/mol   activation energy 99.7 ± 0.6 kcal/mol